Loss of acetone, calculated (gas phase, electronic energies; products apart; closed-shell steps only; from a machine-learned potential, ±0.7 kcal/mol)

(barrier, reaction energy; kcal/mol)
C[C@H]1C[C@H]1SC(C)(C)O | CC(C)=O.C[C@H]1C[C@H]1S | 47.7 | 10.9
CC(C)C(S)CC(C)(C)O | CC(C)=O.CC(C)C(C)S | 87.0 | 10.4
C=C(C)O/C(C)=C(/O)NN | C=C=C(O)NN.CC(C)=O | 63.6 | 22.9
C=C(C)OC(C)=C=CCN | C=C=C=CCN.CC(C)=O | 53.7 | 11.5